Reactions found by calculation (gas phase, electronic energies; reactants and products apart; closed-shell steps only; machine-learned potential, ±0.8 kcal/mol)

reactant: COC(=O)C[C:1](C)=[O:2].CP(C)[CH3:3]
product: COC(=O)C[C:1](C)([OH:2])[CH2:3]P(C)C
bonds: broken C3-H4; formed C1-C3, O2-H4
barrier: 74.2 kcal/mol
reaction energy: -11.0 kcal/mol

reactant: CO[C:1](CC(C)=O)=[O:2].C[P:3](C)[CH3:4]
product: CO[C:1]1(CC(C)=O)[O:2][CH2:4]1.C[PH:3]C
bonds: broken P3-C4, C4-H5; formed C1-C4, O2-C4, P3-H5
barrier: 93.2 kcal/mol
reaction energy: 47.1 kcal/mol

---

reactant: C=Cc1cc[c:1]([CH2:3]C#N)[o:2]1
product: C=C/C(=C/C=[C:1]=[CH:3]C#N)[OH:2]
bonds: broken C1-O2, C3-H4; formed O2-H4
barrier: 88.2 kcal/mol
reaction energy: 36.4 kcal/mol